Computed reactions and barriers (gas phase, no zero-point energy; products apart; closed-shell steps only; ±0.6 kcal/mol)

reactant: C=NO[C:1](OC)([F:2])[SH:3]
product: C=NO[C:1](OC)=[S:3].[FH:2]
bonds: broken C1–F2, S3–H4; formed F2–H4
barrier: 40 kcal/mol
reaction energy: 1 kcal/mol

reactant: C=N[O:1][C:2](F)(OC)[SH:3]
product: C=N[OH:1].CO[C:2](F)=[S:3]
bonds: broken O1–C2, S3–H4; formed O1–H4
barrier: 43 kcal/mol
reaction energy: 5 kcal/mol

reactant: CO[C:3](F)([O:2]N=[CH2:1])[SH:4]
product: CO[C:3](F)=[S:4].N([CH3:1])=[O:2]
bonds: broken O2–C3, S4–H5; formed C1–H5
barrier: 52 kcal/mol
reaction energy: 18 kcal/mol